Computed reactant, transition state and product (gas phase, no zero-point energy; from a machine-learned potential, ±0.02 eV)

C[C@]1(CCl)N2C[C@@]21[C@@H](N)CN → C=C(/N=C(/C)CCl)C(N)CN

Start (Å)
C 0.024 1.750 -2.301
C -0.265 1.332 -0.881
C -1.661 1.644 -0.413
Cl -2.075 3.369 -0.630
N 0.726 1.524 0.226
C 1.753 0.614 -0.338
C 0.357 0.153 -0.237
C -0.247 -0.930 0.603
N -0.806 -1.950 -0.279
C 0.753 -1.471 1.621
N 0.095 -2.482 2.446
H -0.757 1.356 -2.952
H 0.013 2.835 -2.383
H 0.974 1.379 -2.667
H -1.763 1.440 0.646
H -2.393 1.070 -0.976
H 2.197 0.846 -1.296
H 2.450 0.266 0.412
H -1.082 -0.503 1.167
H -1.035 -2.759 0.288
H -0.096 -2.250 -0.937
H 1.169 -0.636 2.197
H 1.574 -1.952 1.085
H -0.512 -2.039 3.124
H 0.775 -3.013 2.970

Saddle point (Å), 1.74 eV above the start
C 0.086 2.020 -2.266
C -0.232 1.454 -0.899
C -1.720 1.219 -0.685
Cl -2.578 2.783 -0.891
N 0.626 1.718 0.142
C 1.776 -0.074 -0.719
C 0.558 0.261 -0.127
C -0.162 -0.730 0.759
N -0.828 -1.746 -0.046
C 0.799 -1.300 1.808
N 0.034 -2.148 2.720
H -0.591 1.644 -3.032
H -0.024 3.102 -2.212
H 1.109 1.803 -2.555
H -1.970 0.883 0.307
H -2.125 0.539 -1.427
H 2.235 0.613 -1.409
H 2.354 -0.935 -0.407
H -0.921 -0.196 1.330
H -1.085 -2.515 0.565
H -0.175 -2.118 -0.726
H 1.321 -0.472 2.299
H 1.546 -1.929 1.322
H -0.519 -1.578 3.347
H 0.650 -2.702 3.298

Product (Å), -1.14 eV from the start
C -0.168 2.792 -1.962
C -0.161 1.382 -1.459
C -1.399 0.560 -1.722
Cl -2.809 1.286 -0.887
N 0.878 0.938 -0.869
C 1.785 -1.265 -0.829
C 0.906 -0.378 -0.354
C -0.009 -0.684 0.815
N -0.833 -1.858 0.532
C 0.799 -0.799 2.108
N -0.113 -1.013 3.230
H -0.390 2.811 -3.030
H -0.945 3.370 -1.462
H 0.801 3.247 -1.782
H -1.315 -0.459 -1.359
H -1.636 0.568 -2.784
H 2.451 -1.007 -1.639
H 1.848 -2.262 -0.418
H -0.694 0.161 0.933
H -1.294 -2.125 1.395
H -0.236 -2.633 0.273
H 1.433 0.087 2.214
H 1.457 -1.666 2.028
H -0.581 -0.149 3.469
H 0.393 -1.306 4.053

Changing bonds at start, saddle and product (Å; atoms numbered as listed): C2–C7 1.48, 1.63, 2.34; N5–C6 1.48, 2.30, 2.38


C=C(Cl)C1=COC1 → C=C(Cl)C(=C)C=O (ring opening)

Start (Å)
C -1.024 -1.164 -1.345
C -0.905 -0.748 -0.080
Cl -1.974 -1.359 1.146
C 0.057 0.198 0.399
C 0.387 0.770 1.570
O 1.431 1.555 1.126
C 1.175 1.005 -0.215
H -0.350 -0.776 -2.094
H -1.772 -1.883 -1.635
H 0.080 0.764 2.602
H 2.044 0.457 -0.568
H 0.890 1.800 -0.899

Saddle point (Å), 1.21 eV above the start
C -1.036 -1.115 -1.426
C -0.885 -0.767 -0.142
Cl -1.816 -1.573 1.086
C 0.028 0.227 0.351
C 0.292 0.756 1.596
O 1.495 1.243 1.562
C 1.153 0.804 -0.333
H -0.513 -0.561 -2.192
H -1.675 -1.933 -1.717
H -0.328 0.870 2.478
H 1.789 0.215 -0.992
H 1.224 1.876 -0.448

Product (Å), -0.92 eV from the start
C -1.255 -0.874 -1.311
C -0.699 -0.756 -0.108
Cl -1.200 -1.804 1.190
C 0.345 0.213 0.263
C 0.141 1.026 1.501
O 0.960 1.807 1.924
C 1.440 0.402 -0.481
H -0.962 -0.195 -2.098
H -2.000 -1.626 -1.515
H -0.824 0.885 2.011
H 1.619 -0.183 -1.371
H 2.161 1.149 -0.184

Bond lengths, start to saddle to product (Å; atoms in order): O6–C7 1.47, 1.97, 2.83


C=C(C)C(N)(S)N=O → C=C(C)C(N)([S-])[NH+]=O ([1,3] hydrogen shift)

Start (Å)
C -0.575 -1.270 1.217
C -0.062 -0.151 0.700
C 0.262 1.049 1.539
C 0.203 -0.017 -0.779
N -0.522 1.072 -1.337
S 1.968 0.274 -1.166
N -0.025 -1.380 -1.458
O -0.762 -1.315 -2.402
H -0.796 -2.140 0.618
H -0.771 -1.334 2.278
H 1.327 1.273 1.488
H -0.012 0.867 2.576
H -0.268 1.930 1.181
H -0.471 1.048 -2.348
H -1.498 1.016 -1.072
H 2.363 -0.964 -0.841

Saddle point (Å), 0.96 eV above the start
C -0.612 -1.160 1.244
C -0.045 -0.052 0.765
C 0.325 1.125 1.612
C 0.242 0.095 -0.701
N -0.640 0.991 -1.337
S 1.982 0.283 -1.132
N 0.329 -1.323 -1.388
O -0.328 -1.510 -2.380
H -0.874 -1.994 0.609
H -0.825 -1.255 2.299
H 1.396 1.316 1.542
H 0.066 0.945 2.653
H -0.190 2.020 1.266
H -0.452 1.063 -2.327
H -1.605 0.730 -1.182
H 1.593 -1.314 -1.349

Product (Å), 0.43 eV from the start
C -0.550 -1.161 1.203
C -0.003 -0.034 0.745
C 0.378 1.122 1.614
C 0.242 0.164 -0.725
N -0.718 1.005 -1.322
S 1.944 0.474 -1.204
N 0.430 -1.139 -1.426
O -0.115 -1.443 -2.489
H -0.842 -1.970 0.547
H -0.729 -1.296 2.261
H 1.448 1.317 1.533
H 0.131 0.920 2.653
H -0.143 2.022 1.290
H -0.511 1.153 -2.301
H -1.653 0.633 -1.217
H 1.053 -1.809 -0.967

Bond lengths, start to saddle to product (Å; atoms in order): S6–H16 1.34, 1.66, 2.46; N7–H16 2.50, 1.26, 1.02